Loss of methanethiol: 10 computed examples (gas phase, electronic energies; products apart; closed-shell steps only)

barrier, reaction energy in kcal/mol
- CSC(N)(O)C(C)=O → CC(=O)C(N)=O.CS: 26.3 ± 0.6, -1.6 ± 0.6
- C=CCC(N)(C=C)SC → C=CCC(=N)C=C.CS: 42.7 ± 0.6, 15.9 ± 0.6
- CCC1C=CCN(SC)N1 → CCC1C=CCN=N1.CS: 46.6 ± 2.1, 8.6 ± 0.7
- CS[C@@]1(C)CC[C@H](C)O1 → CC1=CCC(C)O1.CS: 57.1 ± 0.6, 21.7 ± 0.6
- CSC(=S)C(C)CN → CC1CNC1=S.CS: 58.0 ± 0.6, 19.6 ± 0.6
- CS[Si](C)(N)N(C)C → CN(C)[Si](C)=N.CS: 60.2 ± 0.6, 62.1 ± 0.6
- CSC(C[SiH3])CS → CS.[SiH3]C/C=C/S: 69.1 ± 0.5, 22.2 ± 0.5
- CSC(C[SiH3])CS → CS.[SiH3]/C=C/CS: 70.5 ± 0.5, 22.4 ± 0.5
- CS[Si](C)(N)N(C)C → C=[Si](N)N(C)C.CS: 73.0 ± 0.6, 70.0 ± 0.6
- CS[C@@H](C)[C@H](N)CF → C=CC(N)CF.CS: 76.6 ± 0.6, 23.1 ± 0.6